[R]C(C)=C=O with hydrogen bromide (addition): computed barriers for 9 substituents R (electronic energies, gas phase; relative to separate molecules; lowest routes found; machine-learned potential, ±0.02 eV)

R = bromo: Br.CC(Br)=C=O → C/C(Br)=C(/O)Br

| R | barrier (eV) | reaction energy (eV) |
|---|---|---|
| isopropyl | 1.27 | -0.51 |
| aminomethyl | 1.29 | -0.70 |
| dimethylphosphino | 1.30 | -0.42 |
| cyclopropyl | 1.30 | -0.51 |
| silyl | 1.33 | -0.26 |
| H | 1.39 | -0.48 |
| bromo | 1.40 | -0.74 |
| chloro | 1.42 | -0.81 |
| cyanomethyl | 1.43 | -0.60 |